Easiest computed reactions found for CC#CCS(=O)(=O)Cl, by partner (gas phase, electronic energies; relative to the pair in contact; products in contact; from a machine-learned potential, ±0.7 kcal/mol)

- borohydride → B.CC#CC[SH](=O)=O.[Cl-] (barrier 12.3 kcal/mol, reaction energy 0.7 kcal/mol)
- methanethiolate → CC#CC=S(=O)([O-])Cl.CS (barrier 0.6 kcal/mol, reaction energy -9.6 kcal/mol)
- fluoride → C/C(F)=[C-]/CS(=O)(=O)Cl (barrier 7.5 kcal/mol, reaction energy -1.9 kcal/mol)
- cyanide → C#N.CC#CC=S(=O)([O-])Cl (barrier 5.4 kcal/mol, reaction energy -12.4 kcal/mol)
- methoxymethyl cation → C=O.CC#CCS(=O)(Cl)=[O+]C (barrier 24.6 kcal/mol, reaction energy 10.2 kcal/mol)